Loss of ethanol, calculated barrier (electronic energies, gas phase; closed-shell steps only; ±0.6 kcal/mol)

(barrier; kcal/mol)
CCO[C@H](CF)[C@@H](C)N → C/C(N)=C\CF.CCO: 73.7
N=C/C=C/C(N)(O)CCO → CCO.N=C/C=C/C(N)=O: 80.9
C=C(OCC)C(C)(N)F → C#CC(C)(N)F.CCO: 81.1
OCCC1(O)CCCOC1 → CCO.O=C1CCCOC1: 93.1